[1,6] hydrogen shift: 6 computed examples (gas phase, electronic energies; closed-shell steps only)

reaction energy, barrier in kcal/mol
C=N/C=C1\CCSC1C>>C[N-]/C=C1\CC=[S+]C1C  48.5 ± 2.1  70.3 ± 2.1
C=C(N=O)[SiH](CCN)C(C)C>>C=C([N-]O)[SiH](CC=[NH2+])C(C)C  36.1 ± 2.2  43.8 ± 2.1
C/C=C/C(F)=C=O>>C=C/C=C(/F)[C]O  34.7 ± 0.5  65.8 ± 0.5
C=C/C(=C/C)OC#CC>>C=CC(C=C)=[O+]/[C-]=C/C  28.7 ± 0.4  47.9 ± 0.4
C=C/C(=C/C)OC#CC>>C=C=[C-]/[O+]=C(/C=C)CC  39.8 ± 2.0  63.0 ± 0.4
C#C/C(CC=O)=N\SN>>C=C=C(CC=O)[N-][S+]=N  10.0 ± 0.6  44.4 ± 0.6